Calculated relative energies of isomers, kJ/mol (gas phase, electronic energies; best shapes found; machine-learned potential)

| isomer | energy |
|---|---|
| O/C=C\c1ccccc1 | 0 |
| O[C]Cc1ccccc1 | 197 ± 2 |
| O[C]C=C1C=CCC=C1 | 273 ± 2 |

| isomer | energy |
|---|---|
| CCC(=O)[SiH](C)C=C=N | 0 |
| C/C=C(\O)[SiH](C)C=C=N | 17 ± 3 |
| CCC(=O)[SiH](C)C#CN | 36 ± 3 |
| C/C=C(/O)[SiH](C)C#CN | 59 ± 3 |
| CC[C@@]1(O)C(=C=N)[Si@@H]1C | 131 ± 3 |

| isomer | energy |
|---|---|
| C=C(CN)/N=C/C=C(C)C | 0 |
| C=C(C)/C=C\N=C(\C)CN | 11 ± 3 |
| C=C(CN)/N=C\C=C(C)C | 11 ± 3 |
| C=C(CN)N1C=CC1(C)C | 84 ± 3 |

| isomer | energy |
|---|---|
| C=CC(=S)C(=O)NC | 0 |
| CNC(=O)C1=CCS1 | 17 ± 2 |
| C=[NH+]/C([O-])=C1\CCS1 | 167 ± 9 |
| C/N=C(\[O-])C1=[S+]CC1 | 192 ± 2 |

| isomer | energy |
|---|---|
| C/C=C(CN)\N=C(/C)Br | 0 |
| C=C(CN)/N=C(/Br)CC | 10 ± 3 |
| C=C(Br)NC(C=N)CC | 13 ± 3 |
| C=C(Br)/N=C(\CC)CN | 17 ± 3 |
| CCC1(CN)CC(Br)=N1 | 17 ± 3 |
| C=C(Br)N/C(=C/N)CC | 27 ± 3 |
| CCC1(/N=C(\C)Br)CN1 | 51 ± 3 |

| isomer | energy |
|---|---|
| OC1=C2CCOC2(F)CC1 | 0 |
| CCC1(F)OCCC1=C=O | 33 ± 3 |
| CC/C(F)=C(\C=O)CC=O | 46 ± 3 |
| CC/C(F)=C(/C=O)CC=O | 46 ± 3 |
| C=CC(=C=O)C(O)(F)CC | 60 ± 3 |
| C/C=C(\F)OCCC#CO | 253 ± 3 |